Loss of acetone, calculated (electronic energies, gas phase; closed-shell steps only; from a machine-learned potential, ±3 kJ/mol)

barrier in kJ/mol
C/C=C(\O)NOC(C)C → CC(C)=O.CCC(=N)O: 104
C=C(C)OC[SiH3] → C=[SiH2].CC(C)=O: 233
CC(C)N(C)C(C)C(C)(C)O → CC(C)=O.CCN(C)C(C)C: 355
C=C(C)OC1CP1C → CC(C)=O.CP1C=C1: 236